[1,5] hydrogen shift, calculated (gas phase, electronic energies; closed-shell steps only; from a machine-learned potential)

(barrier, reaction energy; kcal/mol)
- O=C1C=CC(Cl)C1=O → O=C1C(O)=CC=C1Cl: 90.9 ± 0.6, 5.9 ± 0.6
- C/N=C1\CCN=N1 → C=NC1=NNCC1: 94.2 ± 0.5, -0.7 ± 0.5
- CP(C)C(CCC(=O)O)C(=O)[O-] → CP(C)C(C/C=C(/[O-])O)C(=O)O: 17.7 ± 0.8, 17.1 ± 0.8
- N#CC(=O)/C=C\O → N#C/C(O)=C/C=O: 4.7 ± 0.5, 0.7 ± 0.5
- C/N=C1\CCN=N1 → CNC1=NN=CC1: 89.2 ± 0.6, -10.2 ± 0.5
- CC(=O)C(=O)C#CO → CC(=O)C(O)=C=C=O: 36.8 ± 0.3, -20.8 ± 0.3